Easiest reactions found, calculated (gas phase, electronic energies; relative to the pair in contact; products in contact; machine-learned potential, ±0.7 kcal/mol)

C=[N+]([O-])[O-].SCc1cccs1

| product | barrier (kcal/mol) | reaction energy (kcal/mol) | kind |
|---|---|---|---|
| C=[N+]([O-])O.[S-]Cc1cccs1 | 2 | -1 | hydrogen transfer between molecules |
| [O-]N([O-])CC1(CS)C=CC=[S+]1 | 28 | 24 | addition |
| C[N+](=O)[O-].SCc1[c-]ccs1 | 35 | 34 | hydrogen transfer between molecules |

C=[N+]([O-])[O-].CN=C=O

| product | barrier (kcal/mol) | reaction energy (kcal/mol) | kind |
|---|---|---|---|
| C/N=C(/[O-])C[N+](=O)[O-] | 8 | -4 | addition |
| C=[N+]([O-])OC.N#C[O-] | 27 | -1 | substitution at carbon |
| CC[N+](=O)[O-].N#C[O-] | 54 | -30 | substitution at carbon |